Easiest reactions found, calculated (gas phase, no zero-point energy; closed-shell steps only)

# CC[C@@H]1C(=O)[C@]1(C)O
- CC/C=C(\O)C(C)=O: ΔE = -152 ± 1 kJ/mol, activation energy 18 ± 1 kJ/mol
# C[C@@H]1[C@@H](CCC=S)[C@H]1CN
- C/C(=C\CN)CCCC=S: ΔE = -25 ± 3 kJ/mol, activation energy 297 ± 9 kJ/mol